Loss of nitrogen, calculated (gas phase, no zero-point energy; products apart; ±0.6 kcal/mol)

reaction energy, barrier in kcal/mol
- CN(O)/C=N/C(=O)N=N → CN(O)/C=N/[C]O.N#N: -8.0, 25.1
- CN(O)/C=N/C(=O)N=N → CN(O)CN=C=O.N#N: -53.3, 22.8
- CC1=NC(N=N)CC1 → CC1CCC=N1.N#N: -48.5, 15.8
- CC1=NC(N=N)CC1 → CC1=[NH+][CH-]CC1.N#N: -10.6, 35.8